Lowest calculated barriers found (gas phase, no zero-point energy; products apart; closed-shell steps only)

C=C1N[C@@]2(Br)C(=C)CN[C@@]12O
- C=C1NC(Br)(C(=C)CN)C1=O: ΔE 4.0 ± 0.8 kcal/mol; Ea = 37.7 ± 0.8 kcal/mol
- C=CNC1(Br)C(=C)CNC1=O: ΔE -26.7 ± 0.8 kcal/mol; Ea = 49.6 ± 0.8 kcal/mol
- C=C1NC(Br)C(=C)CNC1=O: ΔE -25.3 ± 0.8 kcal/mol; Ea = 60.8 ± 0.8 kcal/mol

---

C=C[C@@]1(F)N[C@H]1C
- C=C[C-](F)/[NH+]=C\C: ΔE 21.8 ± 0.5 kcal/mol; Ea = 45.5 ± 2.1 kcal/mol
- CC1NCC=C1F: ΔE -16.3 ± 0.5 kcal/mol; Ea = 50.3 ± 2.1 kcal/mol
- C=CC1=NC1C.F: ΔE 17.1 ± 0.5 kcal/mol; Ea = 57.1 ± 0.5 kcal/mol
- C=CN/C(F)=C/C: ΔE -9.7 ± 0.5 kcal/mol; Ea = 61.4 ± 0.5 kcal/mol
- C=CC1=C(C)N1.F: ΔE 45.1 ± 0.5 kcal/mol; Ea = 68.6 ± 0.5 kcal/mol
- C=C=C1NC1C.F: ΔE 37.7 ± 0.5 kcal/mol; Ea = 69.8 ± 0.5 kcal/mol

---

CCC/C(O)=C/C=C=O
- CCCC(=O)/C=C\C=O: ΔE -6.1 ± 0.4 kcal/mol; Ea = 33.8 ± 0.4 kcal/mol
- CCCC(=O)C1CC1=O: ΔE 9.8 ± 0.4 kcal/mol; Ea = 35.0 ± 0.4 kcal/mol
- CCCc1ccc(O)o1: ΔE -16.0 ± 0.4 kcal/mol; Ea = 47.5 ± 0.5 kcal/mol
- CCCC(=O)C1C=C1O: ΔE 31.5 ± 0.4 kcal/mol; Ea = 51.9 ± 0.4 kcal/mol
- C=C.C=C(O)CC=C=O: ΔE 30.4 ± 0.4 kcal/mol; Ea = 62.3 ± 0.4 kcal/mol
- CC/C=C(/O)C1C=C1O: ΔE 43.4 ± 0.4 kcal/mol; Ea = 73.1 ± 0.4 kcal/mol

---

CC([C@@H](C)N)[C@@H](C)N
- C=C[C@H](C)[C@@H](C)N.N: ΔE 14.9 ± 0.6 kcal/mol; Ea = 71.9 ± 0.6 kcal/mol
- C/C=C(\C)C(C)N.N: ΔE 12.6 ± 0.6 kcal/mol; Ea = 74.4 ± 0.6 kcal/mol
- C.C[C@@H](N)[C@@H](C)C=N: ΔE 14.3 ± 0.6 kcal/mol; Ea = 87.1 ± 2.1 kcal/mol
- CC(=N)[C@H](C)[C@@H](C)N.[H][H]: ΔE 25.5 ± 0.6 kcal/mol; Ea = 99.4 ± 0.6 kcal/mol
- C.C[C@@H](N)[C@@H]1C[C@H]1N: ΔE 26.8 ± 0.6 kcal/mol; Ea = 103.0 ± 2.1 kcal/mol
- C.C/C(=C\N)C(C)N: ΔE 15.6 ± 0.6 kcal/mol; Ea = 106.0 ± 0.6 kcal/mol

---

CC(=C=C=C(O)Cl)C=N
- CC(=C=CC(=O)Cl)C=N: ΔE -28.2 ± 0.6 kcal/mol; Ea = 44.2 ± 0.7 kcal/mol
- CC(=C=C=C=O)C=N.Cl: ΔE 4.6 ± 0.6 kcal/mol; Ea = 45.2 ± 0.7 kcal/mol

---

[SiH3]/C=C1/NCNN1
- [SiH3]CC1=NNCN1: ΔE -8.8 ± 0.5 kcal/mol; Ea = 56.8 ± 0.5 kcal/mol
- [SiH3]/C=C1/[N-]C[NH2+]N1: ΔE 40.9 ± 0.6 kcal/mol; Ea = 65.1 ± 0.5 kcal/mol
- C=NN/C(N)=C\[SiH3]: ΔE 2.0 ± 0.5 kcal/mol; Ea = 69.5 ± 0.5 kcal/mol
- C=N.N=C1NC1[SiH3]: ΔE 34.9 ± 0.5 kcal/mol; Ea = 71.8 ± 0.5 kcal/mol

---

C/C(N)=C\CC(C)O
- C=CC(C)N.CC=O: ΔE 22.1 ± 0.6 kcal/mol; Ea = 53.0 ± 0.6 kcal/mol
- C[C@@H]1CC[C@](C)(N)O1: ΔE -11.8 ± 0.6 kcal/mol; Ea = 56.0 ± 0.6 kcal/mol
- CC(=N)CCC(C)O: ΔE -4.1 ± 0.6 kcal/mol; Ea = 63.6 ± 0.6 kcal/mol
- C/C=C/C=C(\C)N.O: ΔE 10.3 ± 0.6 kcal/mol; Ea = 71.5 ± 0.6 kcal/mol
- C/C=C(\C)N.CC=O: ΔE 16.0 ± 0.6 kcal/mol; Ea = 89.5 ± 0.6 kcal/mol

---

B[C@@H]1C[C@@H](N)S[C@@H](OC)C1
- B[C@H](CC=N)C[C@@H](S)OC: ΔE 18.6 ± 0.7 kcal/mol; Ea = 51.3 ± 0.7 kcal/mol
- C=C1SC(N)CC[BH2-][O+]1C: ΔE 9.8 ± 0.7 kcal/mol; Ea = 55.6 ± 0.7 kcal/mol